[R]C=N with phosphaethene (addition): calculated barriers for 8 substituents R (electronic energies, gas phase; relative to separate molecules; lowest routes found; from a machine-learned potential, ±0.4 kcal/mol)

R = methyl: C=P.CC=N → C/C=N\PC

barrier, kcal/mol
C=P.N=CN → CP/N=C\N: 25.6
C=P.CC#CC=N → CC#C/C=N\PC: 25.9
C=P.CC=N → C/C=N\PC: 26.8
C=P.CCC=N → CC/C=N\PC: 26.9
C=P.CN(C)C=N → CP/N=C\N(C)C: 26.9
C=N.C=P → C=NPC: 27.0
C=P.N=CCN → CP/N=C\CN: 27.7
C=P.N=CC1CO1 → CP/N=C\C1CO1: 30.3